Isomers by computed energy, kcal/mol (gas phase, no zero-point energy; best shapes found; from a machine-learned potential)

C=C=CCCC#N < C=CC1=NC(=C)C1 < C=C=NC(=C)C=C < C#C/N=C(\C)C=C < C=C=NC1=CCC1 < C=C[C-]1CCC#[N+]1
0.0, 10.3 ± 0.5, 15.3 ± 0.5, 20.8 ± 0.5, 23.2 ± 0.5, 50.2 ± 2.1

---

CC/C=C(/C#N)C(=O)CC < C=C/C(O)=C(/C#N)CCC < C=C/C(O)=C(\C#N)CCC < C/C=C(O)\C(C#N)=C/CC
0.0, 5.8 ± 0.7, 6.9 ± 0.7, 11.9 ± 0.7

---

C=C(CN)C(=O)C(C)CCl < C=C(CN)/C(O)=C(\C)CCl < C[C@@H](CCl)C(=O)[C@]1(C)CN1
0.0, 6.0 ± 0.7, 6.3 ± 0.7

---

CCc1ncco1 < C/C=C1/N=CCO1 < C/C=C1\N=CCO1 < C=C=NC(=O)CC < C/C=C1/NC=CO1 < C1=NC2(CC2)OC1
0.0, 18.6 ± 0.5, 19.3 ± 0.5, 23.3 ± 0.5, 26.3 ± 0.5, 33.7 ± 0.5

---

C[C@@]12C=N[C@@H](C1)NC2 < CC1(C=N)CC=NC1 < C=NC1CC(C)=CN1
0.0, 0.4 ± 0.6, 10.0 ± 0.6

---

CC1=CCOC1C=C=S < C[C@@]12C=CO[C@@H]1C=C2S < C[C@@]12C=CO[C@@H]1[C@@H]2C=S < C/C(C=C=C=S)=C/CO
0.0, 0.7 ± 0.6, 3.1 ± 0.6, 15.6 ± 0.6